Loss of carbon monoxide, calculated barrier (gas phase, no zero-point energy; closed-shell steps only; from a machine-learned potential)

barrier in kcal/mol
CC=C=COC=O>>CC=C=CO.[C-]#[O+]  67.6 ± 0.3
O=C(Br)C(=O)[C@H]1[C@@H]2C[C@@H]21>>O=C(Br)[C@H]1[C@@H]2C[C@@H]21.[C-]#[O+]  30.2 ± 0.6
CC(=C=O)CBCl>>C=C(C)BCl.[C-]#[O+]  37.0 ± 0.5
O=CC#COC=O>>O=C=C=CO.[C-]#[O+]  30.8 ± 0.3
COC(O)C(=O)C=O>>COC(O)[C]O.[C-]#[O+]  65.4 ± 0.3
C[C@@H]1NC[C@@H](C(=O)F)[C@@H]1C#N>>C[C@@H]1NC[C@@H](F)[C@@H]1C#N.[C-]#[O+]  97.7 ± 0.8